Computed reactions and their energies (gas phase, no zero-point energy; products apart; closed-shell steps only; machine-learned potential, ±0.4 kcal/mol)

Reactions of CCCC1CCC(C)=C(C)C1

| product | reaction energy (kcal/mol) |
|---|---|
| C=C(CCC)CC/C(C)=C/C | +22.4 |

Reactions of CCOC(C)OC(C)(C)C

| product | reaction energy (kcal/mol) |
|---|---|
| C=C(C)C.CCOC(C)O | +14.3 |
| CC(C)C.CCOC(C)=O | -12.4 |

Reactions of CP(O)C#CF

| product | reaction energy (kcal/mol) |
|---|---|
| CP=C=C(O)F | +0.3 |
| CC1=P(O)=C1F | -15.1 |
| C#CF.CP=O | +27.0 |
| C[P+]([O-])=C=CF | -9.4 |
| C=PC#CF.O | +34.9 |
| C.O=PC#CF | +18.9 |
| CC(F)=C=PO | -18.5 |
| C#CF.C=PO | +31.8 |